Calculated barriers (gas phase, electronic energies; closed-shell steps only)

{
 "reactant": "CC(C)(C#CF)[C@]1(C)[C@H]2CN21",
 "reactions_kj_mol": [
  {
   "product": "C=C/N=C(\\C)C(C)(C)C#CF",
   "barrier": 162,
   "error": 3
  },
  {
   "product": "C=N/C=C(/C)C(C)(C)C#CF",
   "barrier": 169,
   "error": 3
  },
  {
   "product": "CC(C)=C=C(F)N1CC=C1C",
   "barrier": 174,
   "error": 3
  },
  {
   "product": "CC(C)(C#CF)C1(C)[C-]2C[NH+]21",
   "barrier": 261,
   "error": 3,
   "type": "[1,2] hydrogen shift"
  }
 ]
}

{
 "reactant": "CO/C(C#CS)=C/C[SiH3]",
 "reactions_kj_mol": [
  {
   "product": "C=CC(=C=C([SiH3])S)OC",
   "barrier": 136,
   "error": 3,
   "type": "[1,5] shift of a group"
  },
  {
   "product": "COC(=C=CS)/C=C\\[SiH3]",
   "barrier": 172,
   "error": 3,
   "type": "[1,5] hydrogen shift"
  },
  {
   "product": "C=O.[SiH3]CC=C=C=CS",
   "barrier": 235,
   "error": 3,
   "type": "loss of formaldehyde"
  },
  {
   "product": "COC1=C=C(S)[SiH2]CC1",
   "barrier": 237,
   "error": 3
  },
  {
   "product": "CO[C@]1(C#CS)C[C@@H]1[SiH3]",
   "barrier": 278,
   "error": 3
  }
 ]
}

{
 "reactant": "CC1=C2O[C@H](C1)O[C@H]2C",
 "reactions_kj_mol": [
  {
   "product": "C[C@H]1C(=O)[C@@]1(C)CC=O",
   "barrier": 89,
   "error": 2
  }
 ]
}

{
 "reactant": "N[C@H]1C(=O)[C@H]2C[C@@H]1[C@H]2Br",
 "reactions_kj_mol": [
  {
   "product": "N[C@H]1C(=O)C=C[C@@H]1CBr",
   "barrier": 260,
   "error": 3
  },
  {
   "product": "C=CC(N)C(=O)/C=C/Br",
   "barrier": 263,
   "error": 9
  },
  {
   "product": "N[C@@H](C=O)[C@@H]1C=C[C@@H]1Br",
   "barrier": 368,
   "error": 3
  }
 ]
}